Computed reactions and their energies (gas phase, no zero-point energy; reactants and products apart; closed-shell steps only; ±0.6 kcal/mol)

Start: CC1OC=NO1.O=C1CC(=O)S1
→ C[C@@H]1O[C@@H]2SC(=O)CC(=O)N2O1: ΔE -14.6 kcal/mol
→ CC1O/C=N/C(=O)CC(=O)SO1: ΔE -23.0 kcal/mol

---

Start: COC(Br)(Br)C(C)=O
→ COC(C)(Br)C(=O)Br: ΔE -6.2 kcal/mol
→ C=O.CC(O)=C(Br)Br: ΔE +21.0 kcal/mol  (loss of formaldehyde)
→ C=C(O)C(Br)(Br)OC: ΔE +11.6 kcal/mol  ([1,3] hydrogen shift)
→ C=C=O.COC(Br)Br: ΔE +28.5 kcal/mol  (loss of ketene)
→ C=O.CC1OC1(Br)Br: ΔE +36.9 kcal/mol  (loss of formaldehyde)
→ C.O=C1COC1(Br)Br: ΔE +24.0 kcal/mol  (loss of methane)